Computed reactions and their energies (gas phase, electronic energies; products apart, ions in contact; ±3 kJ/mol)

reaction, reaction energy (kJ/mol)
C=C(NC)C(=C)C(S)Br >> C=C(C=S)/C(C)=[NH+]/C.[Br-]  -16
C=C(NC)C(=C)C(S)Br >> C=C1[C@H](Br)S[C@@]1(C)NC  -19
C=C(NC)C(=C)C(S)Br >> Br.C=C(C=S)C(=C)NC  56
C=C(NC)C(=C)C(S)Br >> CNC1=C(C(S)Br)CC1  13
C=C(NC)C(=C)C(S)Br >> C=C(NC)C(C)(Br)C=S  -17
C=C(NC)C(=C)C(S)Br >> C=C(NC)[C@]1(C)S[C@H]1Br  -23
CNC(N)(F)C(=C=O)C(C)=S >> CNC(=N)C(=C=O)C(C)=S.F  9
CNC(N)(F)C(=C=O)C(C)=S >> CNC1(F)NC(=O)/C1=C(\C)S  -24